Calculated start, saddle point and product (gas phase, no zero-point energy; from a machine-learned potential, ±0.03 eV)

C=C=NOC(=C)C(=O)O → N#CCCC(=O)C(=O)O ([3,3] sigmatropic shift)

Start (Å)
C 1.200 -0.953 1.855
C 1.109 -1.238 0.580
N 1.067 -1.635 -0.588
O 0.502 -0.742 -1.561
C -0.023 0.421 -1.045
C 0.515 1.598 -1.352
C -1.285 0.348 -0.248
O -1.796 1.298 0.285
O -1.800 -0.891 -0.209
H 0.395 -1.207 2.527
H 2.076 -0.453 2.240
H 0.029 2.504 -1.027
H 1.414 1.644 -1.947
H -2.617 -0.823 0.300

Saddle point (Å), 0.18 eV above the start
C 1.711 -0.395 1.478
C 1.395 -1.222 0.495
N 1.025 -1.870 -0.462
O 0.300 -0.797 -1.551
C -0.230 0.251 -0.928
C 0.479 1.360 -0.641
C -1.650 0.155 -0.454
O -2.273 1.081 -0.001
O -2.146 -1.083 -0.575
H 1.037 -0.271 2.312
H 2.684 0.070 1.504
H -0.003 2.198 -0.160
H 1.507 1.436 -0.961
H -3.050 -1.042 -0.241

Product (Å), -3.41 eV from the start
C 1.218 0.133 1.010
C 1.576 -1.273 0.822
N 1.836 -2.386 0.648
O -0.104 -0.292 -2.200
C -0.229 0.132 -1.082
C 0.872 0.823 -0.316
C -1.581 0.036 -0.359
O -1.803 0.622 0.670
O -2.451 -0.732 -1.004
H 0.375 0.188 1.696
H 2.060 0.645 1.476
H 0.550 1.839 -0.089
H 1.739 0.858 -0.971
H -3.269 -0.726 -0.490

Bond lengths, start to saddle to product (Å; atoms in order): N3–O4 1.44, 1.69, 4.03; C1–C6 4.15, 3.01, 1.53